Calculated relative energies of isomers, kJ/mol (gas phase, electronic energies; best shapes found)

| isomer | energy |
|---|---|
| C/C=C(/PC)N([SiH3])C(C)=O | 0 |
| C=C(O)N([SiH3])/C(=C\C)PC | 100 ± 3 |
| C/C=C(/[P-]C)[NH+]([SiH3])C(C)=O | 246 ± 3 |

---

| isomer | energy |
|---|---|
| CC(=O)NPO | 0 |
| CC(=N)OPO | 32 ± 2 |
| C/C(O)=N\PO | 66 ± 2 |
| C=C(O)NPO | 114 ± 2 |

---

| isomer | energy |
|---|---|
| COC(=O)CNC(C)=O | 0 |
| COC(=O)C/N=C(/C)O | 56 ± 3 |
| COC(=O)C/N=C(\C)O | 60 ± 3 |
| C=C(O)NCC(=O)OC | 109 ± 3 |
| CO/C(O)=C\NC(C)=O | 121 ± 3 |
| C=C1NCC(O)(OC)O1 | 147 ± 3 |
| COC1=CNC(C)(O)O1 | 166 ± 3 |

---

| isomer | energy |
|---|---|
| CNC(=O)CP(=O)(O)O | 0 |
| CN/C(O)=C/P(=O)(O)O | 63 ± 3 |
| C/N=C(\O)CP(=O)(O)O | 64 ± 3 |
| C/[NH+]=C(\O)CP(=O)([O-])O | 85 ± 3 |
| CN/C(O)=C\P(=O)(O)O | 101 ± 3 |

---

| isomer | energy |
|---|---|
| CC(=O)OCNC(=O)CN | 0 |
| CC(=O)OCN/C(O)=C\N | 101 ± 3 |
| C=C(O)OCNC(=O)CN | 106 ± 3 |
| CC(=O)OC[NH2+]/C([O-])=C\N | 182 ± 3 |

---

| isomer | energy |
|---|---|
| CC(=O)NCc1ccc(Cl)cc1 | 0 |
| C/C(O)=N\Cc1ccc(Cl)cc1 | 58 ± 4 |
| CC1=NCC2(C=CC(Cl)=CC2)O1 | 139 ± 4 |
| C=C1NCC2(C=CC(Cl)=CC2)O1 | 200 ± 4 |

---

| isomer | energy |
|---|---|
| CC(=O)NCC(=O)NCCCl | 0 |
| CC1(O)NCC(=O)N1CCCl | 48 ± 3 |
| C/C(O)=N/CC(=O)NCCCl | 50 ± 3 |
| CC(=O)NC/C(O)=N\CCCl | 66 ± 3 |
| C=C1NCC(O)(NCCCl)O1 | 162 ± 3 |

---

| isomer | energy |
|---|---|
| CC(S)C(C)(C)O/C=N/O | 0 |
| CC(S)C(C)(C)OCN=O | 80 ± 3 |
| CC(C)C(C)(S)OCN=O | 88 ± 3 |

---

| isomer | energy |
|---|---|
| CC(=O)CCC(=O)NCC(C)=O | 0 |
| CC(=O)CCC(=O)NCCC=O | 33 ± 4 |
| CC(=O)CCC(=O)N/C=C\CO | 69 ± 4 |
| CC(=O)CCC(=O)NCC1CO1 | 128 ± 4 |
| C/C(O)=C/CC(=O)NCC1CO1 | 154 ± 4 |
| C[C@]1(O)CC=C(NC[C@H]2CO2)O1 | 217 ± 4 |

---

| isomer | energy |
|---|---|
| CC(=O)NCc1ccncc1 | 0 |
| C=C(O)NCc1ccncc1 | 110 ± 3 |
| CC1=NCC2(C=CN=CC2)O1 | 133 ± 3 |
| CC1=NC[C@H]2C=CN=C[C@@H]2O1 | 153 ± 3 |
| CC(=O)N1CC12C=CN=CC2 | 198 ± 3 |
| C=C1NC[C@H]2C=CN=C[C@@H]2O1 | 217 ± 3 |